Reactions found by calculation (electronic energies, gas phase; products apart; ±0.03 eV)

C=C=C1B[N:1](S)[C:2](N)([CH3:3])N1>>C=C=C(B[NH:1]S)N[C:2](N)=[CH2:3]
broken N1–C2, C3–H4; formed N1–H4
barrier 1.85 eV   reaction energy +0.56 eV

C=C=C1BN(S)[C:1](C)([NH2:2])[NH:3]1>>C=C=C1BN(S)[C:1](C)=[N:3]1.[NH3:2]
broken C1–N2, N3–H4; formed N2–H4
barrier 2.31 eV   reaction energy +0.30 eV

C=C=C1BN(S)[C:1](C)([NH2:2])[NH:3]1>>C=C=C(BN(S)[C:1](C)=[NH:2])[NH2:3]
broken C1–N3, N2–H4; formed N3–H4
barrier 2.33 eV   reaction energy +0.50 eV

C=[C:1]=C1BN(S)[C:2](C)([NH2:3])[NH:4]1>>C=[CH:1]C(BN(S)[C:2](C)=[NH:3])=[NH:4]
broken C2–N4, N3–H5; formed C1–H5
barrier 2.50 eV   reaction energy -0.03 eV

C=[C:1]=C1BN(S)C(C)(N)[NH:2]1>>C=[CH:1]C1=[N:2]C(C)(N)N(S)B1
broken N2–H3; formed C1–H3
barrier 2.52 eV   reaction energy -0.86 eV